Loss of hydrogen sulfide: 6 computed examples (gas phase, no zero-point energy; products apart; closed-shell steps only; ±2 kJ/mol)

reaction energy in kJ/mol
- C[C@@H](S)[C@]1(N)OCO[C@H]1Cl → C=C[C@]1(N)OCO[C@H]1Cl.S: 101
- C=C(O)CC(S)Br → C=C(O)/C=C/Br.S: 77
- CC1=C(CS)OC1 → C=C1COC1=C.S: 72
- C[C@@H](/C(=C\Cl)ON)[C@@](C)(O)S → CC(=O)C(C)/C(=C\Cl)ON.S: 28
- CNC(C)(S)Br → C/N=C(/C)Br.S: 47
- C/C(CS)=C(/Br)CN=C=O → C=C(C)/C(Br)=C/N=C=O.S: 75